Isomers by computed energy, kJ/mol (gas phase, electronic energies; best shapes found; from a machine-learned potential, ±3 kJ/mol)

N=C(CC1CC1)C1CC1 < C(=N\CC1CC1)/C1CC1 < C=CC[C@@H]1N[C@H]1C1CC1 < C1CC1[C@@H]1N[C@H]1C1CC1 < CC/C=C1\NC1C1CC1 < NC(C=C1CC1)C1CC1
0, 34, 64, 81, 85, 90

N=C(CO)Cc1ccc(C(F)(F)F)cc1 < N/C(=C/c1ccc(C(F)(F)F)cc1)CO < OC[C@@H]1N[C@H]1c1ccc(C(F)(F)F)cc1
0, 10, 73